Easiest reactions found, calculated (electronic energies, gas phase; reactants and products apart; closed-shell steps only)

Reactions of C=C1N(C)[C@@H]2C=C[C@@]1(O)N2
→ C=C=NC.Oc1ccc[nH]1: barrier 36.5 ± 0.7 kcal/mol; ΔE 8.5 ± 0.7 kcal/mol
→ C=CC1(O)N=CN(C)C1=C: barrier 58.6 ± 0.7 kcal/mol; ΔE -10.4 ± 0.7 kcal/mol
→ C=C1C(=O)C=CC(N)N1C: barrier 58.9 ± 0.7 kcal/mol; ΔE -18.1 ± 0.7 kcal/mol
→ C=CC1NC(=O)C(=C)N1C: barrier 66.4 ± 0.8 kcal/mol; ΔE -25.0 ± 0.7 kcal/mol
→ C=C1[C@H]2C[C@H](N=C2O)N1C: barrier 80.7 ± 0.8 kcal/mol; ΔE -20.6 ± 0.7 kcal/mol

Reactions of C#CP(C)OCCN
→ C=C=PC.NCC=O: barrier 49.5 ± 0.6 kcal/mol; ΔE 22.9 ± 0.6 kcal/mol
→ C#CP(C)OC=C.N: barrier 72.8 ± 0.6 kcal/mol; ΔE 14.0 ± 0.6 kcal/mol
→ C=O.CP=C=CCN: barrier 91.7 ± 0.6 kcal/mol; ΔE 28.8 ± 0.6 kcal/mol

Reactions of C[C@@H]1CN[C@@H]2S[C@H]12
→ CC1CNCC1=S: barrier 42.9 ± 0.5 kcal/mol; ΔE 4.0 ± 0.5 kcal/mol
→ CC1CNC=C1S: barrier 46.2 ± 0.5 kcal/mol; ΔE 3.6 ± 0.5 kcal/mol
→ C[C@@H]1CN=C[C@@H]1S: barrier 56.6 ± 0.5 kcal/mol; ΔE 0.4 ± 0.5 kcal/mol
→ CC1C=C(S)NC1: barrier 62.5 ± 2.1 kcal/mol; ΔE 3.9 ± 0.5 kcal/mol
→ CC1CNC=CS1: barrier 77.2 ± 2.1 kcal/mol; ΔE 0.0 ± 0.5 kcal/mol

Reactions of C/C=C(/C#CN)OCC
→ C=C.CCC(=O)C#CN: barrier 47.0 ± 0.6 kcal/mol; ΔE 6.1 ± 0.6 kcal/mol
→ CCOC(=C=C=N)CC: barrier 59.2 ± 0.6 kcal/mol; ΔE -6.4 ± 0.6 kcal/mol

Reactions of C[C@@]1(O)CP[C@H](Br)CO1
→ CC(=O)CPC(Br)CO: barrier 48.1 ± 0.6 kcal/mol; ΔE 7.8 ± 0.6 kcal/mol
→ CPC(Br)COC(C)=O: barrier 86.2 ± 0.6 kcal/mol; ΔE -4.6 ± 0.6 kcal/mol
→ C.O=C1CPC(Br)CO1: barrier 86.6 ± 0.6 kcal/mol; ΔE 5.0 ± 0.6 kcal/mol

Reactions of C[C@@H]1[C@@](C)(O)[C@]1(N)CCl
→ C[C-]1[C@@](C)(O)[C@]1([NH3+])CCl: barrier 68.1 ± 0.6 kcal/mol; ΔE 63.2 ± 0.6 kcal/mol
→ C=C1[C@@H](C)[C@@]1(N)CCl.O: barrier 79.5 ± 0.6 kcal/mol; ΔE 27.8 ± 0.6 kcal/mol
→ CC1=C(C)C1(N)CCl.O: barrier 85.6 ± 0.6 kcal/mol; ΔE 31.0 ± 0.6 kcal/mol

Reactions of C=C(C)O/C(=C\SC)SC
→ C=C=C.CSCC(=O)SC: barrier 56.3 ± 0.7 kcal/mol; ΔE 12.9 ± 0.7 kcal/mol
→ C=C(C)C(SC)C(=O)SC: barrier 59.8 ± 2.1 kcal/mol; ΔE -25.1 ± 0.7 kcal/mol

Reactions of C=CC(C)C(=C=O)OC(C)=S
→ CC(=S)O[C@@]12C(=O)C[C@@H]1[C@H]2C: barrier 19.0 ± 0.8 kcal/mol; ΔE -6.8 ± 0.8 kcal/mol
→ C=C=S.C=CC(C)C(=O)C=O: barrier 61.4 ± 0.8 kcal/mol; ΔE 13.5 ± 0.8 kcal/mol

Reactions of C[C@@]12CC[C@@H]1[C@H]2C=N
→ C=C1CCC1/C=C\N: barrier 44.4 ± 0.6 kcal/mol; ΔE -3.2 ± 0.6 kcal/mol
→ C=C1CCC1/C=C/N: barrier 58.8 ± 0.6 kcal/mol; ΔE -3.3 ± 0.6 kcal/mol
→ CC1=C(/C=C\N)CC1: barrier 64.3 ± 2.1 kcal/mol; ΔE -10.1 ± 0.6 kcal/mol

Reactions of O=C=C=C(CO)C(F)CO
→ C=O.O=C=C/C(=C/F)CO: barrier 33.4 ± 0.7 kcal/mol; ΔE 8.4 ± 0.7 kcal/mol
→ C=O.O=CC#CC(F)CO: barrier 53.2 ± 0.7 kcal/mol; ΔE 25.7 ± 0.7 kcal/mol
→ F.O=C=C=C(/C=C/O)CO: barrier 65.4 ± 0.7 kcal/mol; ΔE 3.5 ± 0.7 kcal/mol
→ O=C1C=C(C(F)CO)CO1: barrier 74.8 ± 0.7 kcal/mol; ΔE -46.7 ± 0.7 kcal/mol

Reactions of CC1=C2CCC1NO2
→ C[C@@]12N[C@@H]1CCC2=O: barrier 5.8 ± 2.1 kcal/mol; ΔE -105.4 ± 2.1 kcal/mol

Reactions of BC1CCNC1.O=C(O)C#CF
→ O=C(O)/C(BC1CCNC1)=C\F: barrier -1.5 ± 0.8 kcal/mol; ΔE -73.5 ± 0.8 kcal/mol
→ C#CC(=O)O.FBC1CCNC1: barrier 28.6 ± 0.8 kcal/mol; ΔE -70.1 ± 0.8 kcal/mol